Addition, calculated (electronic energies, gas phase; relative to separate molecules; closed-shell steps only; machine-learned potential, ±0.5 kcal/mol)

barrier, reaction energy in kcal/mol
C=CCF.F>>FCCCF  49  -15
C#CC=C.N>>C=C=CCN  43  -14
C=Cc1ccc(C(F)(F)F)cc1.S>>C=CC1=CC=C(C(F)(F)F)C(S)C1  56  10
C=CCF.Nc1ccccc1>>C[C@@H](CF)[C@@H]1C=CC=CC1=N  44  1
C=CC1N[SiH2]1.C=CNC(C)=N>>C=CN/C(C)=N\CCC1N[SiH2]1  57  -12
C=Cc1cccs1.CN>>C=CC1(NC)CC=CS1  62  4
C=CC#CC.[SiH4]>>CC#CC(C)[SiH3]  57  -29
C=CC(N)=O.NN>>C=CC(N)(O)NN  46  -1
C=CF.CN>>CNC(C)F  45  -31
C=CC1CO1.c1ccoc1>>C1=CC(C/C=C2\CO2)CO1  53  2
C=CCC=C.CS>>C=CCC(C)SC  44  -25
C/C(C=O)=C/Cl.Cc1cnoc1O>>C/C(=C/Cl)[C@@H](O)[C@]1(C)C=NOC1=O  15  -15
C=Cc1ccc(C)cc1.NO>>Cc1ccc(CCON)cc1  54  -14
C=CCOC.P>>COCC(C)P  46  -27
C=CCC#N.O=CO>>N#CC/C=C\C(O)O  79  1
C#N.C=CC(F)F>>CC(C#N)C(F)F  76  -30
C=CC(F)F.c1ccncc1>>C=CC(F)(F)C1C=CCN=C1  74  7
C=C[SiH3].CS>>CSC(C)[SiH3]  43  -24
C=Cc1ccc(N)cc1.F>>Nc1ccc(CCF)cc1  51  -11
C=CC(F)F.C=P>>C=PC(C)C(F)F  32  -29
C=CN.Oc1ccccc1>>N=CCC1CC=CC=C1O  48  7
C=CC1CO1.P>>PCCC1CO1  48  -24
C=CCCO.Oc1ccccc1>>OC/C=C/C[C@@H]1C=CC=C[C@H]1O  60  14
C=C/C=C/OC.C=CCOC>>C=C=C[C@@H](OC)[C@@H](C)COC  49  -10
C=COC(F)(F)F.c1cc[nH]c1>>C[C@@H](OC(F)(F)F)[C@@H]1C=CN=C1  50  -10